Calculated reactions, lowest barriers found (gas phase, electronic energies; relative to separate molecules; machine-learned potential, ±0.8 kcal/mol)

# CC/C(Br)=C\F.CN(O)C(P)Br
  CC[C@@H](Br)[C@@H](F)ON(C)[C@@H](P)Br   barrier 52.2 kcal/mol; reaction energy -27.7 kcal/mol  (addition)

# CC1=C(C=N)C1.CN(C=N)CS
  C=C1C[C@@]1(C=N)[C@@H](N)N(C)CS   barrier 34.7 kcal/mol; reaction energy -13.8 kcal/mol  (addition)